Reactions found by calculation (electronic energies, gas phase; products apart; machine-learned potential)

CC/[C:2](C[S:3][SH:4])=[CH:1]\C>>CC[C:2]1([CH2:1]C)C[S:3]1=[S:4]
broken S4-H5; formed C1-H5, C2-S3
Ea = 23.1 ± 0.6 kcal/mol, ΔE = +9.7 ± 0.6 kcal/mol

CC/[C:2](CS[SH:3])=[CH:1]\C>>CC[C@H:2]1CS[S:3][C@@H:1]1C
broken S3-H4; formed C1-S3, C2-H4
Ea = 58.0 ± 0.6 kcal/mol, ΔE = -14.3 ± 0.6 kcal/mol

C/C=C(\CC)[CH2:1][S:2][SH:3]>>C/C=C(\CC)[CH:1]=[S:2].[SH2:3]
broken C1-H4, S2-S3; formed S3-H4
Ea = 69.2 ± 2.1 kcal/mol, ΔE = +18.7 ± 0.6 kcal/mol